Isomers, calculated energies in kcal/mol (electronic energies, gas phase; best shapes found; machine-learned potential)

C=C(/C=C\C[SiH3])CC(=O)O  0.0
O=C(O)C[C@H]1C[C@@H]1/C=C/[SiH3]  6.1 ± 0.7
O=C1C[C@H]2C[C@@H]2C[C@H]([SiH3])O1  23.1 ± 0.7
O=C1C[C@H]2C[C@@H]2C[C@@H]([SiH3])O1  24.0 ± 0.7
OC(O)=C[C@H]1C[C@@H]1/C=C/[SiH3]  31.5 ± 0.7

---

CC#C/C=C(C)\C=C/P(C)C  0.0
C=C(C#CC)C/C=C\P(C)C  4.5 ± 0.8
CC#C[C@H]1C[C@H]1/C=C\P(C)C  11.0 ± 0.8
C=C=C=CC(C)/C=C\P(C)C  16.4 ± 0.8

---

C=C/C=C\C1CC1  0.0
C=C=C/C=C/CC  2.3 ± 0.3
C/C=C\C=C1CC1  7.2 ± 0.3

---

OCC1CC=CC1  0.0
C[C@H]1OC[C@@H]2C[C@@H]21  9.3 ± 0.3
C/C=C\C=C\CO  12.4 ± 0.3
C=CCC(=C)CO  17.0 ± 0.3
C=CC/C=C/CO  18.0 ± 0.3
C=C[C@H]1C[C@H]1CO  24.0 ± 0.3

---

O=C1COCP1  0.0
O=CC1(O)CP1  2.1 ± 0.4
OC1=COCP1  9.6 ± 0.4
OC(=P)C1CO1  24.6 ± 0.4
O[C@H]1[C@H]2OCP12  25.9 ± 0.4
O[C@H]1[C@@H]2OCP12  28.1 ± 0.4
C=[PH]=C(O)C=O  35.6 ± 0.4
OC1=C[OH+]C[P-]1  61.1 ± 0.4

---

N=C([SiH3])C=C=O  0.0
NC([SiH3])=C=C=O  4.7 ± 0.4
NC1=C(C=O)[SiH2]1  5.4 ± 0.5
NC(=[SiH2])C=C=O  19.6 ± 0.4
NC1=C=C1O[SiH3]  27.0 ± 0.4
NC(=[SiH2])C#CO  51.0 ± 0.5